Calculated reaction path (gas phase, no zero-point energy; ±0.7 kcal/mol)

C=C[C@@]1(F)CCC[C@]1(C)N → C/C=C(\F)CCCC(C)=N

24
reactant, positions in Å
C -0.352 -2.465 -1.680
C -0.715 -1.264 -1.235
C 0.219 -0.263 -0.649
F 1.535 -0.715 -0.842
C 0.135 1.136 -1.249
C 0.600 2.105 -0.136
C 0.920 1.219 1.076
C 0.074 -0.043 0.883
C -1.379 0.219 1.258
N 0.565 -1.136 1.698
H -1.084 -3.149 -2.083
H 0.682 -2.778 -1.663
H -1.755 -0.964 -1.272
H 0.758 1.175 -2.140
H -0.889 1.345 -1.560
H -0.194 2.811 0.104
H 1.463 2.690 -0.444
H 1.973 0.936 1.072
H 0.706 1.696 2.030
H -1.813 1.026 0.669
H -1.987 -0.675 1.115
H -1.424 0.494 2.311
H 1.501 -1.385 1.403
H -0.012 -1.959 1.562

24
transition state, 48.6 kcal/mol above the reactant
C -0.263 -2.494 -0.846
C -0.587 -1.191 -1.282
C 0.309 -0.166 -1.130
F 1.627 -0.541 -1.068
C 0.171 1.293 -1.376
C 0.584 2.075 -0.102
C 0.933 1.092 1.024
C -0.002 -0.092 1.027
C -1.466 0.206 1.218
N 0.373 -1.309 1.424
H -1.038 -3.246 -0.903
H 0.735 -2.857 -1.058
H -1.623 -0.900 -1.406
H 0.786 1.582 -2.229
H -0.866 1.497 -1.642
H -0.234 2.723 0.211
H 1.435 2.724 -0.300
H 1.956 0.734 0.914
H 0.866 1.596 1.992
H -1.826 0.984 0.548
H -2.054 -0.697 1.069
H -1.627 0.542 2.245
H 1.388 -1.393 1.391
H -0.047 -2.108 0.511

24
product, 9.0 kcal/mol relative to the reactant
C 1.099 -2.859 -1.556
C 0.256 -1.643 -1.348
C 0.703 -0.391 -1.388
F 2.025 -0.157 -1.606
C -0.062 0.873 -1.217
C 0.466 1.737 -0.067
C 0.502 0.989 1.268
C -0.829 0.384 1.639
C -1.986 1.326 1.803
N -1.036 -0.867 1.786
H 0.807 -3.384 -2.465
H 2.152 -2.604 -1.637
H -0.803 -1.762 -1.164
H -0.015 1.444 -2.148
H -1.109 0.617 -1.050
H -0.148 2.635 0.013
H 1.476 2.069 -0.309
H 1.253 0.200 1.226
H 0.798 1.683 2.059
H -2.244 1.781 0.845
H -2.848 0.787 2.184
H -1.733 2.144 2.481
H -0.172 -1.382 1.619
H 0.974 -3.565 -0.734

Bond lengths, start to saddle to product (Å; atoms in order): C3–C8 1.56, 2.18, 3.48; N10–H24 1.01, 1.28, 4.20; C1–H24 3.30, 1.43, 1.09


C=C=C1/C(=C/P)C[C@H](C)[C@@H]1S → C=C[C@]12S[C@H]1[C@@H](C)C/C2=C\P

24
reactant, positions in Å
C 3.287 1.439 0.644
C 2.133 0.921 0.316
C 0.975 0.390 0.010
C -0.199 0.242 0.901
C -0.226 0.513 2.211
P -1.723 0.451 3.231
C -1.350 -0.256 0.062
C -0.926 0.051 -1.381
C -1.674 -0.727 -2.445
C 0.602 -0.135 -1.358
S 1.009 -1.918 -1.498
H 3.480 2.499 0.536
H 4.087 0.820 1.031
H 0.675 0.887 2.686
H -2.230 -0.789 2.782
H -1.130 -0.095 4.389
H -2.296 0.220 0.323
H -1.472 -1.336 0.197
H -1.081 1.121 -1.548
H -1.308 -0.486 -3.442
H -1.567 -1.803 -2.296
H -2.738 -0.493 -2.409
H 1.099 0.398 -2.164
H 2.257 -1.791 -1.038

24
transition state, 44.2 kcal/mol above the reactant
C 3.302 0.745 0.815
C 2.256 0.191 0.207
C 0.920 0.423 -0.096
C -0.219 0.469 0.765
C -0.168 0.753 2.093
P -1.604 0.799 3.178
C -1.427 -0.006 -0.006
C -1.018 0.044 -1.487
C -1.692 -1.014 -2.341
C 0.529 0.005 -1.481
S 1.335 -1.645 -1.753
H 3.296 1.789 1.099
H 4.211 0.183 0.982
H 0.785 1.047 2.519
H -2.267 -0.348 2.694
H -1.015 0.152 4.285
H -2.320 0.590 0.192
H -1.650 -1.035 0.293
H -1.288 1.030 -1.874
H -1.386 -0.933 -3.384
H -1.424 -2.010 -1.989
H -2.776 -0.909 -2.295
H 0.941 0.674 -2.235
H 2.363 -0.870 -0.446

24
product, -15.0 kcal/mol relative to the reactant
C 2.814 1.220 0.915
C 2.469 0.265 0.050
C 1.098 -0.235 -0.188
C -0.045 -0.051 0.754
C 0.035 0.082 2.083
P -1.430 0.360 3.122
C -1.330 -0.104 -0.038
C -0.939 0.178 -1.497
C -1.814 -0.525 -2.517
C 0.529 -0.200 -1.566
S 0.970 -1.875 -1.045
H 2.095 1.702 1.560
H 3.841 1.548 0.976
H 1.002 0.076 2.569
H -2.144 -0.819 2.804
H -0.896 -0.168 4.316
H -2.064 0.613 0.336
H -1.775 -1.098 0.048
H -0.977 1.259 -1.665
H -1.510 -0.284 -3.535
H -1.739 -1.605 -2.383
H -2.859 -0.237 -2.399
H 1.134 0.195 -2.373
H 3.224 -0.176 -0.590

Bond lengths, start to saddle to product (Å; atoms in order): S11–H24 1.34, 1.83, 2.86; C2–H24 3.04, 1.25, 1.08; C3–S11 2.76, 2.68, 1.86


CC[C@H]1C=C(C)[C@@H](N)O1 → CCC(O)/C=C(/C)C=N

22
reactant, positions in Å
C -1.343 -2.288 1.645
C -1.532 -1.136 0.670
C -0.381 -1.013 -0.316
C -0.511 0.135 -1.264
C 0.517 0.971 -1.140
C 0.803 2.235 -1.873
C 1.440 0.463 -0.066
N 1.614 1.432 0.980
O 0.846 -0.765 0.375
H -2.157 -2.328 2.366
H -0.407 -2.174 2.189
H -1.312 -3.243 1.118
H -1.612 -0.190 1.212
H -2.458 -1.263 0.106
H -0.277 -1.962 -0.858
H -1.341 0.244 -1.948
H 0.030 2.451 -2.607
H 1.762 2.166 -2.389
H 0.879 3.068 -1.176
H 2.435 0.234 -0.458
H 0.723 1.618 1.426
H 2.243 1.078 1.687

22
transition state, 56.0 kcal/mol above the reactant
C -1.570 -2.083 1.765
C -1.601 -0.951 0.749
C -0.397 -0.966 -0.181
C -0.420 0.140 -1.197
C 0.635 0.949 -1.182
C 0.875 2.137 -2.057
C 1.669 0.664 -0.144
N 1.591 1.332 1.030
O 0.814 -0.778 0.546
H -2.442 -2.048 2.416
H -0.678 -2.019 2.386
H -1.561 -3.052 1.264
H -1.630 0.018 1.252
H -2.503 -1.019 0.136
H -0.342 -1.941 -0.676
H -1.252 0.256 -1.880
H 0.067 2.260 -2.775
H 1.812 2.034 -2.607
H 0.951 3.038 -1.449
H 2.625 0.293 -0.515
H 0.857 0.223 1.253
H 2.463 1.248 1.542

22
product, 12.9 kcal/mol relative to the reactant
C -1.902 -1.538 1.989
C -1.402 -0.555 0.941
C -0.370 -1.192 0.006
C -0.045 -0.249 -1.129
C 0.790 0.805 -1.201
C 0.892 1.603 -2.476
C 1.642 1.331 -0.121
N 1.759 0.826 1.047
O 0.750 -1.689 0.700
H -2.603 -1.060 2.673
H -1.070 -1.933 2.566
H -2.411 -2.379 1.517
H -0.939 0.312 1.418
H -2.236 -0.183 0.342
H -0.831 -2.073 -0.446
H -0.621 -0.439 -2.030
H 0.246 1.192 -3.247
H 1.915 1.608 -2.856
H 0.607 2.643 -2.309
H 2.187 2.238 -0.392
H 1.207 -0.911 1.068
H 2.397 1.375 1.616

Bond lengths, start to saddle to product (Å; atoms in order): C7–O9 1.43, 1.81, 3.25; N8–H21 1.01, 1.35, 1.82; O9–H21 2.61, 1.23, 0.97